Computed reactions and their energies (gas phase, electronic energies; products apart; closed-shell steps only)

reactant: OC[C@@H]1[C@@H:1]2[C@@H:2]([F:4])[C@H:3]12
product: OC[C@@H]1[CH:1]=[CH:2][C@H:3]1[F:4]
bonds: broken C1–C3, C2–F4; formed C3–F4
reaction energy: -14.7 ± 0.5 kcal/mol

reactant: OC[C@@H:4]1[C@@H:1]2[C@@H:2](F)[C@@H:3]21
product: OC/[CH:4]=[CH:1]/[CH:3]=[CH:2]/F
bonds: broken C1–C2, C3–C4
reaction energy: -24.5 ± 0.5 kcal/mol

reactant: O[CH2:3][C@H:2]1[C@H]2[C@H](F)[C@H:1]21
product: O/[CH:3]=[CH:2]/[C@@H]1[C@H](F)[CH2:1]1
bonds: broken C1–C2, C3–H4; formed C1–H4
reaction energy: -16.3 ± 0.5 kcal/mol

* * *

reactant: CO[C@H:1]1[C@H:2]2[CH2:3][C@@H:4]12
product: CO/[CH:1]=[CH:4]/[CH:2]=[CH2:3]
bonds: broken C1–C2, C3–C4
reaction energy: -31.2 ± 0.3 kcal/mol

reactant: CO[C@@H:1]1[C@H]2[C@@H:2]1[CH2:3]2
product: CO[CH2:1]C1[CH:2]=[CH:3]1
bonds: broken C1–C2, C3–H4; formed C1–H4
reaction energy: +9.3 ± 0.2 kcal/mol

reactant: C1[C@H]2[C@@H:3]([O:2][CH3:1])[C@@H:4]12
product: C1[C@H]([CH:3]=[O:2])[C@@H:4]1[CH3:1]
bonds: broken C1–O2, C3–C4; formed C1–C4
reaction energy: -42.2 ± 0.2 kcal/mol

* * *

reactant: O=C(O)[C@@H:4]1[C@@H:1]2[CH2:2][C@@H:3]21
product: O=C(O)/[CH:4]=[CH:1]/[CH:3]=[CH2:2]
bonds: broken C1–C2, C3–C4
reaction energy: -28.2 ± 0.3 kcal/mol

reactant: O=[C:2]([C@@H:1]1[C@@H]2C[C@@H]21)[OH:3]
product: C1[C@@H]2[C@H]1[CH2:1]2.O=[C:2]=[O:3]
bonds: broken C1–C2, O3–H4; formed C1–H4
reaction energy: -2.8 ± 0.3 kcal/mol

reactant: OC([C@H:2]1[C@H:1]2C[C@H:3]21)=[O:4]
product: OC(=[CH:2][C:3]1=[CH:1]C1)[OH:4]
bonds: broken C1–C2, C3–H5; formed O4–H5
reaction energy: +24.0 ± 0.3 kcal/mol

reactant: O=[C:2]([C@@H:1]1[C@@H]2C[C@@H]21)[OH:3]
product: O=[C:2]=[C:1]1[C@@H]2C[C@@H]21.[OH2:3]
bonds: broken C1–H4, C2–O3; formed O3–H4
reaction energy: +52.5 ± 0.3 kcal/mol